Loss of ethanol, calculated barrier and reaction energy (electronic energies, gas phase; products apart; closed-shell steps only; from a machine-learned potential)

(barrier, reaction energy; kcal/mol)
CCO[C@@H]1[C@@H](Cl)[C@]1(C)CC → CCC1(C)C=C1Cl.CCO: 82 ± 1, 42 ± 1
CCOC(N)C1CC1 → CCO.NC=C1CC1: 66 ± 1, 30 ± 1
C=CNOCC → C=C=N.CCO: 52 ± 2, -14 ± 1
CCO[C@@H](N)[C@H](C)P → CC(P)C=N.CCO: 56 ± 1, 16 ± 1
CCO[C@@H](N)[C@H](C)P → C/C(P)=C\N.CCO: 59 ± 1, 14 ± 1
CCOC(N)C1CC1 → CCO.N=CC1CC1: 59 ± 1, 16 ± 1
C=C(Cl)N(CS)OCC → C=C(Cl)/N=C/S.CCO: 63 ± 1, -24 ± 1
CCOC=C=CS → C#CC=S.CCO: 46 ± 1, 19 ± 1
CCO[C@@]1(N)C=C[C@H]1C → CC1C=CC1=N.CCO: 55 ± 1, 13 ± 1